Calculated reactions and barriers (electronic energies, gas phase; products apart)

reactant: CC(C)C(=S)C(=[NH:1])[OH:2]
product: CC(C)C(=S)C([NH2:1])=[O:2]
bonds: broken O2-H3; formed N1-H3
reaction energy: -13.5 ± 0.6 kcal/mol
barrier: 36.1 ± 0.6 kcal/mol

reactant: CC(C)[C:1](C(=[NH:3])[OH:4])=[S:2]
product: CC(C)[C:1]1([SH:2])C(=[O:4])[NH:3]1
bonds: broken O4-H5; formed C1-N3, S2-H5
reaction energy: +24.8 ± 0.6 kcal/mol
barrier: 43.7 ± 0.6 kcal/mol

reactant: C[CH:1](C)C(=[S:2])[C:3](O)=[NH:4]
product: C[C:1](C)=C1[S:2][C:3]1(O)[NH2:4]
bonds: broken C1-H5; formed S2-C3, N4-H5
reaction energy: +18.2 ± 0.6 kcal/mol
barrier: 48.5 ± 0.6 kcal/mol

reactant: CC(C)[C:1](C(O)=[NH:3])=[S:2]
product: CC(C)[C:1]1([SH:2])C(O)=[N:3]1
bonds: broken N3-H4; formed C1-N3, S2-H4
reaction energy: +31.5 ± 0.6 kcal/mol
barrier: 55.2 ± 2.1 kcal/mol

reactant: C[CH:1]([CH3:2])[C:3](=S)C(O)=[NH:4]
product: C[CH:1]=[CH2:2].OC(=[C:3]=S)[NH2:4]
bonds: broken C1-C3, C2-H5; formed N4-H5
reaction energy: +52.2 ± 0.6 kcal/mol
barrier: 75.3 ± 0.6 kcal/mol

reactant: CC(C)[C:1](=S)[C:2](=N)[OH:3]
product: CC(C)[CH:1]=S.N=[C:2]=[O:3]
bonds: broken C1-C2, O3-H4; formed C1-H4
reaction energy: +6.1 ± 0.6 kcal/mol
barrier: 84.8 ± 0.6 kcal/mol

* * *

reactant: N/C=C/[C:1](CCF)([OH:2])[Cl:3]
product: N/C=C/[C:1](CCF)=[O:2].[ClH:3]
bonds: broken C1-Cl3, O2-H4; formed Cl3-H4
reaction energy: +3.1 ± 0.6 kcal/mol
barrier: 16.6 ± 0.6 kcal/mol

reactant: N/C=C/[C:1](Cl)([OH:2])[CH2:3]CF
product: N/C=C/[C:1](Cl)=[CH:3]/CF.[OH2:2]
bonds: broken C1-O2, C3-H4; formed O2-H4
reaction energy: +15.1 ± 0.6 kcal/mol
barrier: 76.7 ± 0.6 kcal/mol

* * *

reactant: COC(O)(CO)[P:1]1C=C[CH2:2]1
product: COC(O)(CO)/[P:1]=C/C=[CH2:2]
bonds: broken P1-C2
reaction energy: -2.1 ± 0.7 kcal/mol
barrier: 25.7 ± 0.7 kcal/mol

reactant: CO[C:1](CO)([OH:2])[P:3]1C=[CH:4]C1
product: C1=[P:3]C[CH2:4]1.CO[C:1](CO)=[O:2]
bonds: broken C1-P3, O2-H5; formed C4-H5
reaction energy: -4.5 ± 0.7 kcal/mol
barrier: 34.1 ± 0.7 kcal/mol

reactant: C[O:1][C:2](CO)(P1C=CC1)[OH:3]
product: C[OH:1].OC[C:2](P1C=CC1)=[O:3]
bonds: broken O1-C2, O3-H4; formed O1-H4
reaction energy: +8.3 ± 0.7 kcal/mol
barrier: 42.6 ± 0.7 kcal/mol

reactant: COC(O)(C[OH:1])P1C[CH:3]=[CH:2]1
product: CO[C@]1(O)C[O:1][C@@H:2]2P1C[CH2:3]2
bonds: broken O1-H4; formed O1-C2, C3-H4
reaction energy: -10.3 ± 0.7 kcal/mol
barrier: 59.7 ± 0.7 kcal/mol

reactant: COC(CO)(P1C[CH:3]=[CH:2]1)[OH:1]
product: COC1(CO)P2C[CH:3]([O:1]1)[CH2:2]2
bonds: broken O1-H4; formed O1-C3, C2-H4
reaction energy: -9.7 ± 0.7 kcal/mol
barrier: 61.2 ± 0.7 kcal/mol

reactant: COC(O)(C[OH:1])P1C[CH:3]=[CH:2]1
product: COC1(O)C[O:1][CH:3]2CP1[CH2:2]2
bonds: broken O1-H4; formed O1-C3, C2-H4
reaction energy: -10.2 ± 0.7 kcal/mol
barrier: 61.5 ± 0.7 kcal/mol